Computed reactions, easiest found (gas phase, no zero-point energy; products apart; machine-learned potential, ±0.6 kcal/mol)

Reactions of C=COC(C=C)CN

| product | barrier (kcal/mol) | reaction energy (kcal/mol) | kind |
|---|---|---|---|
| NC/C=C/CCC=O | 33.5 | -15.1 | [3,3] sigmatropic shift |
| NC/C=C\CCC=O | 35.1 | -13.5 | [3,3] sigmatropic shift |
| C=C/C=C/N.CC=O | 46.4 | -1.9 | loss of acetaldehyde |
| C=C/C=C\N.CC=O | 47.1 | -1.5 | loss of acetaldehyde |
| C/C=C/CN.C=C=O | 50.7 | 5.0 | loss of ketene |
| C/C=C\CN.C=C=O | 51.2 | 6.5 | loss of ketene |
| C=CO/C=C/C.C=N | 55.9 | 22.0 |  |
| C=CO/C=C\C.C=N | 55.9 | 21.4 |  |
| C=C[C@H]1CN[C@@H](C)O1 | 57.4 | -17.2 |  |
| C=C[C@H]1CN[C@H](C)O1 | 57.6 | -16.4 |  |
| C=C=CCN.CC=O | 60.0 | 18.0 | loss of acetaldehyde |
| NCC1=CCCCO1 | 69.5 | -24.4 |  |